Easiest reactions found, calculated (electronic energies, gas phase; relative to separate molecules; ±0.03 eV)

{
 "reactant": "C=C1CP1CS.NC#CO",
 "reactions_ev": [
  {
   "product": "NC(=C=O)CC1CP1CS",
   "barrier": 0.6,
   "reaction_energy": -2.63,
   "type": "addition"
  },
  {
   "product": "CC1(C(N)=C=O)CP1CS",
   "barrier": 0.7,
   "reaction_energy": -2.78,
   "type": "addition"
  },
  {
   "product": "CC1(C(O)=C=N)CP1CS",
   "barrier": 0.88,
   "reaction_energy": -2.25,
   "type": "addition"
  },
  {
   "product": "N=C=C(O)CC1CP1CS",
   "barrier": 0.88,
   "reaction_energy": -2.2,
   "type": "addition"
  }
 ]
}